Computed reactions and barriers (electronic energies, gas phase; products in contact; closed-shell steps only)

C#C/C(C)=[C:1](\[CH3:2])[Br:3]>>C#C/C(C)=[CH:1]\[CH2:2][Br:3]
broken C1–Br3, C2–H4; formed C1–H4, C2–Br3
barrier 3.31 ± 0.09 eV, ΔE 0.04 ± 0.02 eV

CO[C:2]([O-])([CH2:1]/C=C\C#N)[CH3:3]>>CO/[C:2]([O-])=[CH:1]/C=C\C#N.[CH4:3]
broken C1–H4, C2–C3; formed C3–H4
barrier 2.56 ± 0.03 eV, ΔE -0.87 ± 0.03 eV

CO/C([O-])=C/[CH:1]([N+](=O)[O-])[F:2]>>COC(=O)C=[C:1]=[N+]([O-])[O-].[FH:2]
broken C1–H3, C1–F2; formed H3–F2
barrier 0.79 ± 0.03 eV, ΔE 0.25 ± 0.03 eV